Calculated reaction path (electronic energies, gas phase; ±0.6 kcal/mol)

C=CCOC(C)(N)N → C=CCO.CC(=N)N

Reactant (Å):
C -1.93 -0.50 -1.84
C -1.29 0.66 -1.79
C -0.59 1.20 -0.58
O -0.64 0.32 0.52
C 0.60 -0.35 0.88
C 1.56 0.65 1.50
N 0.23 -1.33 1.87
N 1.22 -1.03 -0.22
H -1.99 -1.14 -0.97
H -2.43 -0.82 -2.74
H -1.27 1.31 -2.66
H 0.44 1.45 -0.84
H -1.07 2.14 -0.28
H 2.47 0.14 1.78
H 1.10 1.08 2.39
H 1.79 1.46 0.81
H -0.48 -0.95 2.47
H -0.15 -2.15 1.42
H 0.52 -1.46 -0.81
H 1.76 -0.39 -0.79

Transition state (Å), 35.5 kcal/mol above it:
C -0.97 0.76 -2.00
C -1.00 1.80 -1.18
C -1.03 1.69 0.32
O -0.95 0.41 0.78
C 0.70 -1.26 0.73
C 1.68 -0.17 0.48
N 0.14 -1.38 1.94
N 0.61 -2.23 -0.17
H -0.99 -0.24 -1.59
H -0.96 0.87 -3.08
H -1.01 2.81 -1.59
H -0.21 2.34 0.69
H -1.95 2.21 0.66
H 2.69 -0.59 0.56
H 1.55 0.61 1.21
H 1.53 0.24 -0.52
H -0.38 -0.44 2.01
H -0.50 -2.16 2.03
H -0.13 -2.91 -0.11
H 1.03 -2.09 -1.07

Product (Å), at -2.3 kcal/mol:
C -1.59 1.07 -1.26
C -1.19 2.02 -0.42
C -1.21 1.91 1.08
O -1.72 0.69 1.56
C 1.04 -1.54 0.13
C 1.76 -0.30 -0.30
N 0.05 -1.46 0.94
N 1.57 -2.71 -0.36
H -1.97 0.13 -0.88
H -1.55 1.22 -2.33
H -0.81 2.97 -0.81
H -0.20 2.10 1.46
H -1.84 2.70 1.48
H 2.83 -0.40 -0.11
H 1.37 0.55 0.25
H 1.60 -0.13 -1.36
H -1.07 -0.01 1.37
H -0.35 -2.38 1.14
H 1.00 -3.54 -0.30
H 2.15 -2.65 -1.18

Bond lengths, start to saddle to product (Å; atoms in order): O4–C5 1.45, 2.34, 3.82; N7–H17 1.01, 1.07, 1.88; O4–H17 2.33, 1.60, 0.97